Easiest reactions found, calculated (gas phase, no zero-point energy; reactants and products apart; closed-shell steps only)

# BrCBr.C=P
- C=PBr.CBr: activation energy 63.1 ± 2.0 kcal/mol, energy change -27.3 ± 0.3 kcal/mol
- CPC(Br)Br: activation energy 66.9 ± 0.3 kcal/mol, energy change -29.8 ± 0.3 kcal/mol
- C=PC(Br)Br.[H][H]: activation energy 79.6 ± 0.4 kcal/mol, energy change 8.9 ± 0.3 kcal/mol

* * *

# C#CCCBr.C=P
- CPC=C=CCBr: activation energy 15.3 ± 0.5 kcal/mol, energy change -32.1 ± 0.5 kcal/mol
- PCC=C=CCBr: activation energy 19.6 ± 0.5 kcal/mol, energy change -26.4 ± 0.5 kcal/mol
- C=P/C=C/CCBr: activation energy 30.0 ± 0.5 kcal/mol, energy change -42.9 ± 0.5 kcal/mol
- C=PC(=C)CCBr: activation energy 31.2 ± 0.5 kcal/mol, energy change -42.3 ± 0.5 kcal/mol
- CPC1=CC1CBr: activation energy 48.7 ± 0.5 kcal/mol, energy change -15.9 ± 0.5 kcal/mol

* * *

# C=P.COC(=O)CBr
- CO/C(=C/Br)OPC: activation energy 30.1 ± 0.6 kcal/mol, energy change -7.5 ± 0.6 kcal/mol
- COPCC(=O)CBr: activation energy 35.0 ± 0.6 kcal/mol, energy change -23.3 ± 0.6 kcal/mol
- CO/C(=C\Br)OCP: activation energy 43.0 ± 0.6 kcal/mol, energy change 14.7 ± 0.6 kcal/mol
- C=POC(CBr)OC: activation energy 47.3 ± 0.6 kcal/mol, energy change -13.2 ± 0.6 kcal/mol

* * *

# C=CCBr.C=P
- CPC/C=C\Br: activation energy 15.3 ± 0.5 kcal/mol, energy change -30.5 ± 0.4 kcal/mol
- CPC/C=C/Br: activation energy 16.3 ± 0.4 kcal/mol, energy change -29.2 ± 0.4 kcal/mol
- PCC/C=C\Br: activation energy 21.6 ± 0.4 kcal/mol, energy change -24.5 ± 0.4 kcal/mol
- C=PCCCBr: activation energy 24.3 ± 0.5 kcal/mol, energy change -28.7 ± 0.4 kcal/mol
- C=PC(C)CBr: activation energy 31.5 ± 0.5 kcal/mol, energy change -28.4 ± 0.4 kcal/mol
- BrC1CCPC1: activation energy 40.6 ± 0.4 kcal/mol, energy change -48.9 ± 0.4 kcal/mol